Calculated reactions (gas phase, electronic energies; relative to separate molecules; closed-shell steps only; from a machine-learned potential)

From COC(F)SCC(=N)S
  COC(F)SCC(N)=S   activation energy 115 ± 3 kJ/mol
  C=C(N)S.COC(F)=S   activation energy 226 ± 3 kJ/mol
  COC(F)SC=C=N.S   activation energy 290 ± 3 kJ/mol
  CF.N=C(S)CSC=O   activation energy 324 ± 3 kJ/mol


From C=CN(N)CN(N)CNC
  C=CN(N)CNN.C=NC   activation energy 286 ± 3 kJ/mol
  C=CN(N)/C=N\CNC.N   activation energy 295 ± 3 kJ/mol


From F[C@@H]1CSN[C@H](F)C1
  F.FC1CC=NSC1   activation energy 194 ± 2 kJ/mol
  F.FC1C=CNSC1   activation energy 200 ± 2 kJ/mol
  F.FC1CC=CSN1   activation energy 274 ± 2 kJ/mol
  F.FC1C=CCSN1   activation energy 275 ± 2 kJ/mol
  FC[C@@H]1CSN[C@@H]1F   activation energy 437 ± 2 kJ/mol
  CC(F)CS/N=C/F   activation energy 446 ± 2 kJ/mol
  CC(F)CS/N=C\F   activation energy 464 ± 2 kJ/mol


From C=C=N[C@@]1(C#N)[C@@H]2C[C@@]21OC
  CO[C@]12C[C@H]1C2=C=NCC#N   activation energy 165 ± 3 kJ/mol
  C=C=NC(=C=N)C1(OC)C=C1   activation energy 300 ± 3 kJ/mol


From C=CPC(=O)Cl.CSCCN=S
  C=CP(C(=O)Cl)[NH+]([S-])CCSC   activation energy 42 ± 9 kJ/mol
  CSC/C=N/SC(C)PC(=O)Cl   activation energy 62 ± 9 kJ/mol


From CC(C)N1C=CN1
  CC(C)/N=C/C=N   activation energy 99 ± 2 kJ/mol
  CC(C)[N+]1=CC[N-]1   activation energy 175 ± 2 kJ/mol
  C1=NNC1.C=CC   activation energy 237 ± 2 kJ/mol
  CC(C)N1C[C]N1   activation energy 251 ± 2 kJ/mol